Computed reactions and barriers (gas phase, electronic energies; products apart; closed-shell steps only)

reactant: CO/C=C(/C)[SiH2][N:1](C)N(C)[SH:2]
product: CO/C=C(/C)[SiH2][NH+:1](C)N(C)[S-:2]
bonds: broken S2–H3; formed N1–H3
barrier: 31.2 ± 0.8 kcal/mol
reaction energy: 21.8 ± 0.8 kcal/mol

reactant: CO/[CH:1]=[C:2](/C)[SiH2]N(C)N(C)[SH:3]
product: CO[CH2:1][C:2]1(C)[SiH2]N(C)N(C)[S:3]1
bonds: broken S3–H4; formed C1–H4, C2–S3
barrier: 63.8 ± 0.9 kcal/mol
reaction energy: -13.4 ± 0.8 kcal/mol

reactant: CO/C=C(/C)[SiH2][N:1]([CH3:2])[N:3](C)S
product: CO/C=C(/C)[SiH2][N:1]=[CH2:2].C[NH:3]S
bonds: broken N1–N3, C2–H4; formed N3–H4
barrier: 69.3 ± 0.8 kcal/mol
reaction energy: -0.2 ± 0.8 kcal/mol

reactant: CO/C=C(/C)[SiH2][N:1](C)[N:2](S)[CH3:3]
product: CO/C=C(/C)[SiH2][NH:1]C.S[N:2]=[CH2:3]
bonds: broken N1–N2, C3–H4; formed N1–H4
barrier: 75.5 ± 0.8 kcal/mol
reaction energy: -5.5 ± 0.8 kcal/mol

reactant: CO/C=C(/C)[SiH2:1][N:2](N(C)S)[CH3:3]
product: CN(S)[N:2]=[CH2:3].CO/C=C(/C)[SiH3:1]
bonds: broken Si1–N2, C3–H4; formed Si1–H4
barrier: 83.1 ± 0.8 kcal/mol
reaction energy: 33.9 ± 0.8 kcal/mol

reactant: C[C@H](O)[C@H](N)N[C@H:2]([CH3:1])[Cl:3]
product: C[C@H](O)[C@H](N)N[CH:2]=[CH2:1].[ClH:3]
bonds: broken C1–H4, C2–Cl3; formed Cl3–H4
barrier: 28.4 ± 0.6 kcal/mol
reaction energy: 20.9 ± 0.6 kcal/mol

reactant: C[C@H](Cl)[NH:1][C@H:2]([C@H](C)O)[NH2:3]
product: CC(Cl)[NH2:1].CC(O)[CH:2]=[NH:3]
bonds: broken N1–C2, N3–H4; formed N1–H4
barrier: 60.1 ± 0.6 kcal/mol
reaction energy: 16.4 ± 0.6 kcal/mol

reactant: C[C@H](Cl)N[C@@H](N)[C@H:1]([CH3:2])[OH:3]
product: C[C@H](Cl)N[C@@H](N)[CH:1]=[CH2:2].[OH2:3]
bonds: broken C1–O3, C2–H4; formed O3–H4
barrier: 71.2 ± 0.7 kcal/mol
reaction energy: 22.5 ± 0.6 kcal/mol

reactant: C[C@H](Cl)N[C@@H:1](N)[C@H:2](C)[OH:3]
product: CC(Cl)N/[C:1](N)=[CH:2]/C.[OH2:3]
bonds: broken C1–H4, C2–O3; formed O3–H4
barrier: 77.6 ± 0.6 kcal/mol
reaction energy: 9.8 ± 0.6 kcal/mol

reactant: C=C1C[C@H](Cl)[C@H](C)[N:1](P)[O:2]1
product: C=C(C[C@H](Cl)[C@H](C)[N+:1]#[PH2])[O-:2]
bonds: broken N1–O2
barrier: 25.3 ± 2.1 kcal/mol
reaction energy: 20.2 ± 2.1 kcal/mol

reactant: C=C1C[C@H](Cl)[C@H](C)[N:1]([PH2:2])[O:3]1
product: C=C(C[C@H](Cl)[C@H](C)[N:1]=[PH:2])[OH:3]
bonds: broken N1–O3, P2–H4; formed O3–H4
barrier: 43.9 ± 0.8 kcal/mol
reaction energy: -27.4 ± 0.7 kcal/mol

reactant: O=CCO/C(=C1\[CH2:2][CH:3]1O)[CH3:1]
product: O=CCOC(C(=[CH2:2])[CH2:3]O)=[CH2:1]
bonds: broken C1–H4, C2–C3; formed C3–H4
barrier: 55.0 ± 2.0 kcal/mol
reaction energy: -17.3 ± 0.4 kcal/mol

reactant: C/C([O:1][CH2:2]C=O)=[C:3]1/CC1O
product: CC(=[O:1])[C@:3]1([CH2:2]C=O)C[C@@H]1O
bonds: broken O1–C2; formed C2–C3
barrier: 66.4 ± 0.4 kcal/mol
reaction energy: -36.6 ± 0.4 kcal/mol

reactant: C/C(OCC=O)=C1/[CH2:1][CH:2]1[OH:3]
product: CC(OCC=O)=C1[CH:1]=[CH:2]1.[OH2:3]
bonds: broken C1–H4, C2–O3; formed O3–H4
barrier: 74.7 ± 0.4 kcal/mol
reaction energy: 37.1 ± 0.4 kcal/mol

reactant: C/C(OCC=O)=C1/[CH2:1][CH:2]1[OH:3]
product: C/C(OCC=O)=C(/[CH3:1])[CH:2]=[O:3]
bonds: broken C1–C2, O3–H4; formed C1–H4
barrier: 76.5 ± 0.4 kcal/mol
reaction energy: -30.1 ± 0.4 kcal/mol